Loss of hydrogen fluoride, calculated barrier and reaction energy (electronic energies, gas phase; products apart; closed-shell steps only; from a machine-learned potential, ±0.6 kcal/mol)

(barrier, reaction energy; kcal/mol)
C=CC(C)(F)NCC → C=C/C(C)=N\CC.F: 39, 13
CC1(F)CCC(CS)=N1 → CC1=N/C(=C\S)CC1.F: 64, 13
CC1(F)CC=C(CN)N1 → CC1=CCC(CN)=N1.F: 73, 12
C/C=N/CCC(O)F → C/C=N/C/C=C/O.F: 61, 22
CSC=C(F)F → CSC#CF.F: 87, 44